Calculated reactions, lowest barriers found (electronic energies, gas phase; relative to separate molecules; products apart, ions in contact; closed-shell steps only)

C1NOC12N=N2.CBC(C)(F)F

| product | reaction energy (kcal/mol) | barrier (kcal/mol) | kind |
|---|---|---|---|
| CBC(F)(F)CN1N=C1CNO | -7 ± 1 | 73 ± 1 |  |


O=C(Cl)CCCl.P

| product | reaction energy (kcal/mol) | barrier (kcal/mol) | kind |
|---|---|---|---|
| OC(P)(Cl)CCCl | -5 ± 1 | 43 ± 1 | addition |
| Cl.O=C(P)CCCl | 2 ± 1 | 49 ± 1 |  |
| O=CCCCl.PCl | -3 ± 1 | 55 ± 1 |  |
| POC(Cl)CCCl | -11 ± 1 | 66 ± 1 | addition |


C=[N+]=[N-].CC#CCC(=O)Cl

| product | reaction energy (kcal/mol) | barrier (kcal/mol) | kind |
|---|---|---|---|
| CC#CCC1(Cl)CN=NO1 | -5 ± 1 | 12 ± 1 | [3+2] cycloaddition |
| CC#CCC1(Cl)N=NCO1 | -18 ± 1 | 22 ± 1 | [3+2] cycloaddition |
| C=NN(Cl)C(=O)CC#CC | 3 ± 1 | 34 ± 1 |  |
| C=NN1C(C)=C1CC(=O)Cl | 10 ± 1 | 35 ± 1 | [2+1] cycloaddition |


BrC1=NC=NC1.NC(=O)/C=C/Cl

| product | reaction energy (kcal/mol) | barrier (kcal/mol) | kind |
|---|---|---|---|
| NC1=C[C@@H](Cl)N2CC(Br)=N[C@H]2O1 | -4 ± 1 | 22 ± 1 | [4+2] cycloaddition |
| N=C(/C=C/Cl)OC1N=C(Br)CN1 | 5 ± 1 | 25 ± 1 | addition |
| NC1=C[C@@H](Cl)N2CC(Br)=N[C@@H]2O1 | -7 ± 1 | 26 ± 1 | [4+2] cycloaddition |
| NC(=O)[C@@H]1[C@@H](Cl)N2C=N[C@]1(Br)C2 | -8 ± 1 | 29 ± 1 | [4+2] cycloaddition |
| NC(=O)[C@@H](CCl)[C@H]1N=CC(Br)=N1 | -27 ± 1 | 30 ± 1 | addition |
| O=C(/C=C/Cl)NC1(Br)CN=CN1 | -17 ± 1 | 49 ± 1 | addition |


CN(C)C.O=C(Cl)CS

| product | reaction energy (kcal/mol) | barrier (kcal/mol) | kind |
|---|---|---|---|
| C[NH+](C)C.O=C=CS.[Cl-] | 4 ± 1 | 39 ± 1 | loss of chloride |
| COC(Cl)(CS)N(C)C | -1 ± 1 | 59 ± 1 |  |
| C[N+](C)(C)/C(O)=C/S.[Cl-] | 16 ± 1 | 61 ± 1 |  |


C=CC=C.C=CCCC(=O)Cl

| product | reaction energy (kcal/mol) | barrier (kcal/mol) | kind |
|---|---|---|---|
| C=CCCC1(Cl)CC=CCO1 | -18 ± 1 | 31 ± 1 | [4+2] cycloaddition |
| C=C[C@H]1C[C@@H](CCC(=O)Cl)C1 | -19 ± 1 | 40 ± 2 | [2+2] cycloaddition |
| C=CCCC(CC=C)C(=O)Cl | -21 ± 1 | 76 ± 1 | addition |


C=C=C(F)NN.N=C=C/N=C/N

| product | reaction energy (kcal/mol) | barrier (kcal/mol) | kind |
|---|---|---|---|
| C=C(/C([NH-])=C\N=C\N)/C(F)=[NH+]\N | -15 ± 2 | 22 ± 1 | addition |
| C=C(/C(F)=N\N)C(C=N)/N=C/N | -58 ± 1 | 34 ± 1 | addition |


CC#CCC(=O)Cl.N

| product | reaction energy (kcal/mol) | barrier (kcal/mol) | kind |
|---|---|---|---|
| CC#CCC(N)=O.Cl | -12 ± 1 | 10 ± 1 |  |
| C/C(N)=C1\CC1(O)Cl | 4 ± 1 | 49 ± 1 |  |